Computed reactions and barriers (gas phase, no zero-point energy; products apart; ±0.8 kcal/mol)

reactant: CC(C)(C)CC(=[O:1])[O:2][C:3](=O)[CH2:4]F
product: CC(C)(C)CC([OH:1])=[O:2].O=[C:3]=[CH:4]F
bonds: broken O2–C3, C4–H5; formed O1–H5
barrier: 44 kcal/mol
reaction energy: 38 kcal/mol

reactant: C[C:3](C)([CH2:1]C(OC(=O)CF)=[O:2])[CH3:4]
product: C[C:3](C)=[CH2:4].O=C(CF)OC(=[CH2:1])[OH:2]
bonds: broken C1–C3, C4–H5; formed O2–H5
barrier: 65 kcal/mol
reaction energy: 43 kcal/mol

reactant: CC(C)(C)CC(=O)OC(=[O:1])[CH2:2]F
product: CC(C)(C)CC(=O)O/C([OH:1])=[CH:2]\F
bonds: broken C2–H3; formed O1–H3
barrier: 76 kcal/mol
reaction energy: 17 kcal/mol

reactant: O=[C:3]([O:2]C(Cc1ccco1)=[O:1])[CH2:4]Br
product: O=[C:3]=[CH:4]Br.c1coc(CC([OH:1])=[O:2])c1
bonds: broken O2–C3, C4–H5; formed O1–H5
barrier: 38 kcal/mol
reaction energy: 29 kcal/mol

reactant: O=C(C[c:3]1cc[cH:4]o1)O[C:1](CBr)=[O:2]
product: O=C1C[C@:3]23C=C[C@H:4](O2)[C@:1](CBr)(O1)[O:2]3
bonds: formed C1–C4, O2–C3
barrier: 64 kcal/mol
reaction energy: 57 kcal/mol

reactant: O=C(C[c:3]1occ[cH:4]1)OC(=[O:1])[CH2:2]Br
product: O=C1C[C@H:3]2OC=C[C@@H:4]2[O:1]/C(=[CH:2]\Br)O1
bonds: broken C2–H5; formed O1–C4, C3–H5
barrier: 65 kcal/mol
reaction energy: 35 kcal/mol

reactant: O=C(Cc1ccco1)OC(=[O:1])[CH2:2]Br
product: O=C(Cc1ccco1)O/C([OH:1])=[CH:2]\Br
bonds: broken C2–H3; formed O1–H3
barrier: 72 kcal/mol
reaction energy: 16 kcal/mol

reactant: O=C(CBr)OC(=O)[CH2:1][c:2]1ccc[o:3]1
product: O=C(CBr)OC(=O)[CH:1]=[C:2]=C/C=C\[OH:3]
bonds: broken C1–H4, C2–O3; formed O3–H4
barrier: 81 kcal/mol
reaction energy: 35 kcal/mol

reactant: C#CCC[C:1](=O)[O:2]C(=O)CC[OH:3]
product: C#CCC[C:1](=O)[O:3]CCC(=O)[OH:2]
bonds: broken C1–O2, O3–H4; formed C1–O3, O2–H4
barrier: 43 kcal/mol
reaction energy: -14 kcal/mol

reactant: O=C(C[CH2:3]C#[CH:4])O[C:1](CCO)=[O:2]
product: O=C1C[CH:3]=C=[CH:4][C:1](CCO)([OH:2])O1
bonds: broken C3–H5; formed C1–C4, O2–H5
barrier: 54 kcal/mol
reaction energy: 15 kcal/mol

reactant: O=C(CCO)OC([CH2:1][CH2:3]C#[CH:4])=[O:2]
product: O=C(CCO)OC(=[CH2:1])[O:2][CH:4]=C=[CH2:3]
bonds: broken C1–C3; formed O2–C4
barrier: 62 kcal/mol
reaction energy: 30 kcal/mol

reactant: C#CCCC(=O)OC(=O)[CH2:1][CH2:2][OH:3]
product: C#CCCC(=O)OC(=O)[CH:1]=[CH2:2].[OH2:3]
bonds: broken C1–H4, C2–O3; formed O3–H4
barrier: 64 kcal/mol
reaction energy: 13 kcal/mol